Isomers, calculated energies in kcal/mol (gas phase, no zero-point energy; best shapes found; machine-learned potential, ±0.6 kcal/mol)

O=C(Br)C/C=C/O  0.0
O=C[C@@H]1C[C@]1(O)Br  19.2
O=C1C[C@H]1[C@H](O)Br  30.2

C[C@@H]1[C@@H](C)C(=S)O[C@H]1C  0.0
C=C[C@H](C)[C@@H](C)C(=O)S  12.9
CC(=O)[C@H](C)[C@@H](C)C=S  15.3